Isomers by computed energy, kcal/mol (gas phase, electronic energies; best shapes found; from a machine-learned potential, ±0.6 kcal/mol)

C=C1C(N)=NC1(N)F < C=C=C(N)NC(=N)F ≈ C#C/C(N)=N\C(N)F < C=C=C(N)/N=C(/N)F
0, 11, 11, 12

C=C(C)/C=N\[C]/C=C\N < C=C(C)/C=N/C1=CC1N < C=C(C)C/N=C1/[C@H]2N[C@@H]12
0, 14, 39